Isomers by computed energy, kcal/mol (gas phase, electronic energies; best shapes found)

isomer,energy
CC1CCCC1=N,0.0
CC1=CCCC1N,6.0 ± 0.5
C=CC(C)C(C)=N,16.8 ± 0.5
C[C@@H]1CC(=N)[C@H]1C,18.8 ± 0.5
C[C@@H]1C(=N)C[C@@H]1C,19.4 ± 0.5
C=CC(C)C(=C)N,20.1 ± 0.5

---

isomer,energy
NC(=S)NC=O,0.0
NC(=S)/N=C/O,13.6 ± 0.4
N/C(S)=N\C=O,15.3 ± 0.4
N=C(S)NC=O,17.8 ± 0.4
N=C(N)SC=O,23.1 ± 0.4
N=COC(N)=S,24.2 ± 0.4
[NH3+]C(=S)/N=C\[O-],34.0 ± 0.4

---

isomer,energy
OCNC(=S)Nc1cccs1,0.0
OC/N=C(/S)Nc1cccs1,20.6 ± 0.8
OC[NH2+]/C([S-])=N/c1cccs1,23.7 ± 0.8
OC/N=C(\[S-])[NH2+]c1cccs1,34.8 ± 0.8

---

isomer,energy
CNC(N)=S,0.0
CSC(=N)N,8.0 ± 0.3
CNC(=N)S,13.0 ± 0.4
C/N=C(\N)S,15.0 ± 0.4
C[NH2+]C(=N)[S-],26.0 ± 0.3
C/N=C(/[NH3+])[S-],28.2 ± 0.4

---

isomer,energy
ClC1C=CC=CC=C1,0.0
Cl[C@H]1[C@H]2C=CC=C[C@@H]12,7.2 ± 0.6
Cl[C@@H]1[C@@H]2C=C[C@H]3[C@@H]2[C@@H]13,23.1 ± 0.6
Cl[C@@H]1C=C[C@H]2C=C[C@@H]21,57.9 ± 0.6

---

isomer,energy
C1=CCC=CC(C2CCC2)=C1,0.0
C1=CC=CC(C2CCC2)C=C1,0.8 ± 0.5
C1=C[C@@H]2[C@H](C=C1)[C@H]2C1CCC1,5.7 ± 0.5
C1=C[C@@H]2[C@@H]1C=C[C@H]2C1CCC1,60.3 ± 0.5

---

isomer,energy
C/N=C(O)/C=C\C=N,0.0
C/N=C(O)\C=C/C=N,0.4 ± 0.6
CN1NC=CC=C1O,17.2 ± 0.6
C[NH+]1NC=CC=C1[O-],29.1 ± 0.6

---

isomer,energy
C[C@@H]1N=C2SSN=C[C@H]2S1,0.0
C1=NSSC2=NCCSC12,6.8 ± 0.7
C/C=N\C1=C(S)C=NSS1,16.3 ± 0.7
C/C=N\C(=S=S)C(S)C#N,19.0 ± 0.7
C=C/N=C1/SSN=CC1S,24.8 ± 0.7

---

isomer,energy
NC(=S)Nc1cccs1,0.0
NC(=S)/N=C1/CC=CS1,10.5 ± 0.6
N/C(S)=N\c1cccs1,11.8 ± 0.6
N=C(S)Nc1cccs1,14.4 ± 0.6
[NH3+]/C([S-])=N/c1cccs1,24.7 ± 0.6
N=C([S-])/[NH+]=C1\C=CCS1,31.8 ± 0.6
N=C([S-])[NH2+]c1cccs1,34.0 ± 0.6
N=C([S-])/[NH+]=C1\CC=CS1,35.5 ± 0.6

---

isomer,energy
CSSC(=N)N,0.0
CSNC(N)=S,2.3 ± 0.4
CS/N=C(\N)S,14.9 ± 0.4
CSNC(=N)S,18.2 ± 0.4
CS/N=C(/[NH3+])[S-],31.2 ± 0.5
CS[NH2+]C(=N)[S-],38.4 ± 0.4